Loss of methylamine: 6 computed examples (electronic energies, gas phase; products apart; closed-shell steps only)

barrier, reaction energy in kcal/mol
- CNC(C=C(C)C)COC → C=C(C)/C=C/COC.CN: 50.9 ± 0.7, 15.8 ± 0.7
- C/C=C/C(N)(NC)C(C)C → C/C=C/C(=N)C(C)C.CN: 53.1 ± 0.7, 12.5 ± 0.7
- CNO/C=C\C(C)PC → CN.CPC(C)C=C=O: 73.0 ± 0.6, -23.2 ± 0.6
- CN(N)C(C)(O)CN → CC(=O)N(C)N.CN: 85.2 ± 2.1, 1.4 ± 0.6
- NCP1N=CCC1NN → CN.NNC1C=CN=P1: 61.1 ± 0.8, 29.8 ± 0.6
- C=NC(O)(O)NC → C=NC(=O)O.CN: 32.2 ± 0.5, 1.7 ± 0.5